Isomers, calculated energies in kcal/mol (gas phase, no zero-point energy; best shapes found; machine-learned potential)

isomer,energy
CC(=C=O)C(N)=O,0.0
N=C(O)CC=C=O,16.9 ± 0.5
NC1=C(C(=O)O)C1,34.5 ± 0.5
N=C(O)CC#CO,44.6 ± 0.5
N/C(O)=C1\CC1=O,45.3 ± 0.5
NC1(O)CC1=C=O,48.0 ± 0.5

---

isomer,energy
FC#CB1CCCO1,0.0
O=BCCCC#CF,2.5 ± 0.6
C=CCB(O)C#CF,6.1 ± 0.6
C=COB(C)C#CF,13.9 ± 0.6
FC=C=[B-]1CCC=[O+]1,33.2 ± 0.6
FC#C[BH-]1CCC=[O+]1,38.3 ± 0.6

---

isomer,energy
C=C1CCOPO1,0.0
O=C1COCCP1,23.2 ± 0.5
C1CC2(CO1)OP2,31.7 ± 0.5
C=CC1(CO)OP1,38.4 ± 0.5
[PH-]/[O+]=C1/CCOC1,60.4 ± 0.5

---

isomer,energy
CS(=O)(=O)CC#N,0.0
CS(=O)(O)=CC#N,34.6 ± 0.5
C=S(=O)(O)CC#N,45.3 ± 0.5
C=S(C)(=O)OC#N,58.6 ± 0.5

---

isomer,energy
N/C=C\NC(=O)SN=C=O,0.0
N/C(=C/N=C=O)C(=O)NS,0.9 ± 0.7
NC1C=NC(=O)SNC1=O,1.3 ± 0.7
NC1=CN=C(O)SNC1=O,2.8 ± 0.7
N/C=C/NC(=O)SN=C=O,3.2 ± 0.7
NC1C=NC(=O)SN=C1O,10.8 ± 0.7
NC(CN=C=O)C(=O)N=S,29.4 ± 2.1

---

isomer,energy
C[Si](N)(CCN)OC=N,0.0
C[Si@]1(N)C[C@H](N)O[C@@H]1N,32.1 ± 0.6
C[Si@]1(N)CCNO[C@@H]1N,65.7 ± 0.6
C[Si](N)(C=N)CCNO,78.0 ± 0.6
CCNOC(N)[Si](C)=N,110.6 ± 0.6
C[Si](N)(C=[NH2+])CC[N-]O,117.3 ± 2.1

---

isomer,energy
C=C1C[C@H]2C[C@@H]1CO2,0.0
C=CCC(=C)C(C)=O,3.4 ± 0.3
C=CC/C(C)=C/C=O,7.7 ± 0.3
C=CCC(=C)CC=O,11.4 ± 0.3
C1CCC(=C2CO2)C1,24.6 ± 0.3
C=CCC(=C)C1CO1,33.3 ± 0.3
C1C[C@]2([C@H]3CO3)C[C@H]12,43.3 ± 0.3

---

isomer,energy
N#CCC(=O)O,0.0
N#CC=C(O)O,14.7 ± 0.4
N=C=CC(=O)O,18.7 ± 0.4

---

isomer,energy
C=c1cc(Cl)oc1=C,0.0
ClC1=CC2=C(CC2)O1,21.2 ± 0.6
O=C1CCC1=C=CCl,22.3 ± 0.6
ClC1C=C2CC=C2O1,31.0 ± 0.6

---

isomer,energy
CC(C)CC(=O)O[O-],0.0
CC(C)/C=C(\[O-])OO,5.8 ± 0.3
CC(C)/C=C(/[O-])OO,7.0 ± 0.3
CC(C)CC1([O-])OO1,7.7 ± 0.3